Easiest reactions found, calculated (gas phase, no zero-point energy)

product, barrier, reaction energy (kcal/mol)

From Clc1ccno1
N=C=CC(=O)Cl	52.5 ± 2.0	-15.7 ± 0.4